Calculated reaction energies (gas phase, electronic energies; products apart; closed-shell steps only)

product, reaction energy (kcal/mol)

From CC(C)CSCP(C)C
CCP(C)SCC(C)C	-11.1 ± 0.6
CC(C)CCSP(C)C	-11.4 ± 0.6
From COc1ccc(CSCCC#N)cc1
COC1=CCC2(C=C1)CSCC=C=N2	55.8 ± 1.0
COC1C=CC(=CSCCC#N)C=C1	30.8 ± 1.0
From C#CCCSCF
C=C1CC[S+]1[CH-]F	38.8 ± 0.5
From C#CCSCCN
C=C=C.NCC=S	20.8 ± 0.5
C=C1CSCC1N	-33.8 ± 0.5
C1=CNCCSC1	-29.1 ± 0.5
C#CCSC.C=N	22.7 ± 0.5
From NCCSCC(F)F
C=CSCC(F)F.N	16.8 ± 0.6
F.NCCS/C=C/F	21.8 ± 0.6
F.NCCS/C=C\F	21.4 ± 0.6
C=N.CSCC(F)F	22.1 ± 0.6
C=C(F)F.NCCS	27.1 ± 0.6
FC(F)CNCCS	5.4 ± 0.6
From CC(=O)NCSCC1CC1
C/C(O)=N\CSCC1CC1	15.3 ± 0.7
C[C@@]1(O)NCS[C@@H]1C1CC1	7.7 ± 0.7
C/C(=[NH+]/C[S-])OCC1CC1	49.7 ± 0.7
CC(=O)[NH+](C[S-])CC1CC1	39.3 ± 0.7
C=C=O.NCSCC1CC1	43.1 ± 0.7
C.O=C=NCSCC1CC1	18.4 ± 0.7
From c1ccc(CCSCC2CCC2)cc1
C=C(CC)CSCCc1ccccc1	-7.3 ± 1.0
C=CCCC.S=CCc1ccccc1	18.2 ± 1.0
From NCCSCc1ccc(F)cc1
F.NCCSCc1cc#ccc1	76.3 ± 0.8
From CSCc1ccc(F)cc1
C=C1C=CC(F)=CC1.C=S	58.0 ± 0.7
FC1=CC2CSCC2=CC1	14.6 ± 0.7
CSC=C1C=CC(F)C=C1	25.9 ± 0.7
From Cc1ccc(CSCCF)cc1
C=C1C=CC(C)=CC1.FCC=S	55.9 ± 0.8
From C[Si](C)(C)CSCC=O
C=CO[Si](C)(C)C.C=S	11.5 ± 0.6
C[Si](C)(C)OC1CSC1	-18.4 ± 0.6
CC1CSC[Si](C)(C)O1	-35.2 ± 0.6
C[Si](C)(C)CS/C=C/O	8.7 ± 0.6
From Cc1ccc(CSCCC(=O)O)cc1
C=C1C=CC(C)=CC1.O=C(O)CC=S	54.9 ± 1.0